Calculated reactions, lowest barriers found (gas phase, electronic energies; relative to separate molecules; products apart, ions in contact; machine-learned potential)

product, barrier, reaction energy (kcal/mol)

From BC1(C(C)C)COOO1
CC(C)C1([O+]=O)[BH2-]OC1	23.7 ± 2.1	6.3 ± 2.1
From C=C1OC(O)OC1(C)C
CC(=O)C(C)(C)OC=O	43.5 ± 0.4	-12.8 ± 0.4
C=C(OC=O)C(C)(C)O	43.7 ± 0.4	1.9 ± 0.4
C=C(O)C(C)(C)OC=O	44.6 ± 0.4	-1.7 ± 0.4
C=C(C)C(=C)OC(O)O	65.6 ± 0.4	12.4 ± 0.4
From C=NC(CN)C(=S)S
C=N.C=NC=C(S)S	35.2 ± 0.6	29.3 ± 0.6
C#N.NCC=C(S)S	42.8 ± 0.6	11.2 ± 0.6
C/N=C/C(=S)S.C=N	44.8 ± 0.6	18.9 ± 0.6
C/N=C/CN.S=C=S	47.6 ± 0.6	-5.1 ± 0.6
NCC1=NCSC1S	51.6 ± 0.6	-15.0 ± 0.6
S=C(S)C1CNCN1	54.7 ± 0.6	-7.8 ± 0.6
C=NC(CN)=C(S)S	56.8 ± 0.6	5.5 ± 0.6
From CC1=C(O)PCCO1
C=C.CC(=O)C(O)=P	42.2 ± 0.6	19.3 ± 0.6
CC1=C=PCCO1.O	68.5 ± 0.6	40.5 ± 0.6
CC1=C([OH2+])[P-]CCO1	74.5 ± 0.6	73.3 ± 0.6
CC1OCCP=C1O	79.8 ± 0.6	-1.2 ± 0.6
C=C=C(O)PCCO	82.3 ± 0.6	30.3 ± 0.6
From CB1CC(C)=C[C@@H](C)[C@@H]1C=O
CB1C=C(C)[C@H]2[C@@H](C)[C@@H]1[C@H]2O	44.6 ± 0.8	10.8 ± 0.8
C=C/C=C(/C)CB(C)/C=C/O	53.1 ± 0.8	18.9 ± 0.8
CB1C[C@@]2(C)C=C(C)[C@@H]1[C@@H]2O	62.8 ± 0.8	1.6 ± 0.8
C/B=C/C(C)=C\C(C)CC=O	63.7 ± 0.8	45.6 ± 0.8
C.CB1C=C(C)C=CC1C=O	72.7 ± 0.8	10.2 ± 0.8
From COCSC/C=C1/C=CC=[S+]1
COC/[S+]=C\Cc1cccs1	26.5 ± 0.8	6.9 ± 0.8
C=O.C[S+]1CC1c1cccs1	79.7 ± 0.9	-0.9 ± 0.8
From C=CC(N=C)OCC
C=C/C=N/C.CC=O	41.6 ± 0.6	0.3 ± 0.6
C#N.C/C=C\OCC	43.4 ± 0.6	0.4 ± 0.6
C=N/C=C/C.CC=O	45.5 ± 0.6	1.6 ± 0.6
C=C/C=N\C.CC=O	46.8 ± 0.6	4.1 ± 0.6
CCOC1=NCCC1	65.2 ± 0.6	-35.2 ± 0.6
C=C.C=CC(O)N=C	72.3 ± 0.6	18.3 ± 0.6
CCOC1C=NCC1	81.2 ± 0.6	-19.9 ± 0.6
From C/[B-](C#[O+])=C\F.C=CNS
C/[B-](=C\F)C(=[OH+])C/C=N\S	38.5 ± 0.8	-2.6 ± 0.7
C=CN/[S+]=C(O)\[B-](C)=C\F	44.3 ± 0.7	1.2 ± 0.7